Hydrogen shift, calculated (gas phase, electronic energies; closed-shell steps only; from a machine-learned potential)

(reaction energy; kJ/mol)
- ClC1CC=CNC1 → Cl[C-]1CC=C[NH2+]C1: 308 ± 2
- CSC1C=[O+][BH2-]CC1 → CSC1CCBOC1: -172 ± 2
- C=CC1=NOC(C)C1 → C=CC1=CC(C)[OH+][N-]1: 251 ± 2
- CCc1cc(=O)[nH][nH]1 → CCC1=[NH+]N=C([O-])C1: 73 ± 2
- CB1CCN=C1N → C[BH-]1CC=NC1=[NH2+]: 58 ± 2
- N=C1COC([SiH3])=C1O → N=C1[CH-][O+]=C([SiH3])C1O: 186 ± 9
- CC1=C(S)C(=O)CN1 → CC1=[NH+]C=C([O-])C1S: 119 ± 2
- CC1OC(F)=C(SN)N1C → C[C-]1OC(F)C(SN)=[N+]1C: 26 ± 3
- CC1=NC=COC1C → CC1=NCC=[O+][C-]1C: 145 ± 2
- CCc1ccnnc1O → CCc1ccn[nH]c1=O: -32 ± 3
- Cl[C@]12N=C[C@H](C[SiH2]1)O2 → Cl[C@]12[NH+]=C[C@H](C[SiH-]1)O2: 183 ± 2
- COC1C=CCNSC1=N → COC1=C([NH-])[SH+]NCC=C1: 225 ± 3